Calculated reactions, lowest barriers found (gas phase, no zero-point energy; products apart; closed-shell steps only; machine-learned potential)

COOCC(=O)CCN

| product | reaction energy (kcal/mol) | barrier (kcal/mol) | kind |
|---|---|---|---|
| C=C(O)COOC.C=N | 30.7 ± 0.6 | 42.7 ± 0.6 |  |
| COOCC1(O)CCN1 | 11.2 ± 0.6 | 50.3 ± 0.7 |  |
| COOC/C(O)=C\CN | 9.9 ± 0.6 | 67.1 ± 0.6 | [1,3] hydrogen shift |

* * *

CC(=O)CCF

| product | reaction energy (kcal/mol) | barrier (kcal/mol) | kind |
|---|---|---|---|
| C=CC(C)=O.F | 11.8 ± 0.4 | 58.8 ± 0.4 | loss of hydrogen fluoride |
| C=C.CC(=O)F | 10.8 ± 0.4 | 61.7 ± 0.4 | loss of ethylene |
| C/C(O)=C\CF | 10.7 ± 0.4 | 66.2 ± 0.4 | [1,3] hydrogen shift |
| C/C(O)=C/CF | 9.2 ± 0.4 | 67.0 ± 0.4 | [1,3] hydrogen shift |
| C=C(O)CCF | 11.2 ± 0.4 | 69.2 ± 0.5 | [1,3] hydrogen shift |
| C=C.C=C=O.F | 42.5 ± 0.4 | 76.5 ± 0.5 |  |
| C[C@]1(O)C[C@@H]1F | 23.9 ± 0.4 | 79.4 ± 0.4 |  |
| C=CF.CC=O | 30.0 ± 0.4 | 85.2 ± 0.4 | loss of acetaldehyde |
| C=C=O.CCF | 26.8 ± 0.4 | 90.2 ± 0.4 | loss of ketene |
| C.O=C=CCF | 26.1 ± 0.4 | 90.4 ± 0.4 | loss of methane |

* * *

CC(=O)CCC(=O)Cc1ccccc1

| product | reaction energy (kcal/mol) | barrier (kcal/mol) | kind |
|---|---|---|---|
| C=C=O.CCC(=O)Cc1ccccc1 | 30.3 ± 0.6 | 92.6 ± 0.6 | loss of ketene |

* * *

CC(=O)NCC(=O)CN(C)C

| product | reaction energy (kcal/mol) | barrier (kcal/mol) | kind |
|---|---|---|---|
| CC(=O)NC/C(O)=C\N(C)C | 8.0 ± 0.8 | 69.5 ± 0.8 | [1,3] hydrogen shift |
| C=C(O)NCC(=O)CN(C)C | 27.0 ± 0.8 | 71.3 ± 0.8 | [1,3] hydrogen shift |
| C.CN(C)CC(=O)CN=C=O | 16.8 ± 0.8 | 89.7 ± 0.8 | loss of methane |

* * *

O=C(CCl)COO

| product | reaction energy (kcal/mol) | barrier (kcal/mol) | kind |
|---|---|---|---|
| OC1(CCl)COO1 | 8.7 ± 0.5 | 50.2 ± 0.5 |  |
| OO/C=C(/O)CCl | 10.4 ± 0.5 | 69.3 ± 0.5 | [1,3] hydrogen shift |
| OOC/C(O)=C\Cl | 11.3 ± 0.5 | 70.4 ± 0.5 | [1,3] hydrogen shift |

* * *

C=CCC(=O)CNC(C)=O

| product | reaction energy (kcal/mol) | barrier (kcal/mol) | kind |
|---|---|---|---|
| C=CC/C(O)=C/NC(C)=O | 6.1 ± 0.7 | 37.3 ± 0.7 |  |
| C=CCC1(O)CN=C(C)O1 | 6.5 ± 0.7 | 45.5 ± 0.7 |  |
| C=CC.CC1=NCC(=O)O1 | 11.6 ± 0.7 | 68.9 ± 0.7 | loss of propene |
| C=CCC(=O)CNC(=C)O | 26.1 ± 0.7 | 69.8 ± 0.7 | [1,3] hydrogen shift |
| C=C/C=C(\O)CNC(C)=O | 2.4 ± 0.7 | 70.8 ± 0.7 | [1,3] hydrogen shift |
| CC(=O)NCC1C=CCO1 | 3.8 ± 0.7 | 73.7 ± 2.1 |  |
| C.C=CCC(=O)CN=C=O | 17.0 ± 0.7 | 89.0 ± 0.7 | loss of methane |
| C=CC.CC(=O)NC=C=O | 33.5 ± 0.7 | 91.4 ± 0.7 | loss of propene |